Calculated reaction energies (electronic energies, gas phase; reactants and products apart; machine-learned potential)

{
  "reactant": "CS/C(Cl)=C(S)\\C=C/N",
  "reactions_kj_mol": [
    {
      "product": "CSC(Cl)/C(S)=C\\C=N",
      "reaction_energy": 10,
      "error": 3,
      "type": "[1,5] hydrogen shift"
    }
  ]
}

{
  "reactant": "C=CC(=C)C.COC(=O)C=C=O",
  "reactions_kj_mol": [
    {
      "product": "C=CC1(C)CC(=O)C=C(OC)O1",
      "reaction_energy": -72,
      "error": 2,
      "type": "[4+2] cycloaddition"
    },
    {
      "product": "C=CC(=C)CC(=O)CC(=O)OC",
      "reaction_energy": -89,
      "error": 2,
      "type": "addition"
    },
    {
      "product": "C=CC(C)(C)OC#CC(=O)OC",
      "reaction_energy": 87,
      "error": 2,
      "type": "addition"
    },
    {
      "product": "C=C=C(C)CO/C=C/C(=O)OC",
      "reaction_energy": 35,
      "error": 2,
      "type": "addition"
    },
    {
      "product": "C=C=C(C)COC(C=C=O)OC",
      "reaction_energy": 144,
      "error": 2,
      "type": "addition"
    },
    {
      "product": "C=CC(=C)CC(=O)/C=C(/O)OC",
      "reaction_energy": -6,
      "error": 2,
      "type": "addition"
    }
  ]
}

{
  "reactant": "Br.O=C=COc1ccccc1",
  "reactions_kj_mol": [
    {
      "product": "O=C(Br)COc1ccccc1",
      "reaction_energy": -159,
      "error": 3,
      "type": "addition"
    },
    {
      "product": "O/C(Br)=C\\Oc1ccccc1",
      "reaction_energy": -85,
      "error": 3,
      "type": "addition"
    }
  ]
}

{
  "reactant": "CN(C)/C=C\\c1ccc(C#N)cc1.CS",
  "reactions_kj_mol": [
    {
      "product": "CSC(Cc1ccc(C#N)cc1)N(C)C",
      "reaction_energy": -85,
      "error": 4,
      "type": "addition"
    }
  ]
}

{
  "reactant": "O.O=C=CC1CO1",
  "reactions_kj_mol": [
    {
      "product": "O=C(O)CC1CO1",
      "reaction_energy": -156,
      "error": 1,
      "type": "addition"
    },
    {
      "product": "O=C=CC(O)CO",
      "reaction_energy": -111,
      "error": 1
    }
  ]
}

{
  "reactant": "C#CC=C=O.NO",
  "reactions_kj_mol": [
    {
      "product": "C=C=CC(=O)ON",
      "reaction_energy": -165,
      "error": 2,
      "type": "addition"
    },
    {
      "product": "C#CCC(=O)ON",
      "reaction_energy": -149,
      "error": 2,
      "type": "addition"
    },
    {
      "product": "C=C(C=C=O)ON",
      "reaction_energy": -144,
      "error": 2,
      "type": "addition"
    }
  ]
}

{
  "reactant": "COC(=O)C=C=O.P",
  "reactions_kj_mol": [
    {
      "product": "COC(=O)/C=C(/[O-])[PH3+]",
      "reaction_energy": 41,
      "error": 3,
      "type": "addition"
    },
    {
      "product": "COC(=O)CC(=O)P",
      "reaction_energy": -83,
      "error": 2,
      "type": "addition"
    },
    {
      "product": "CO/C(O)=C\\C(=O)P",
      "reaction_energy": 1,
      "error": 2,
      "type": "addition"
    },
    {
      "product": "COC(C=C=O)OP",
      "reaction_energy": 29,
      "error": 2,
      "type": "addition"
    }
  ]
}

{
  "reactant": "BP/C(N)=C(\\O)OCC(=C)O",
  "reactions_kj_mol": [
    {
      "product": "C=C(O)CC1(C(=O)O)[NH2+][BH2-]P1",
      "reaction_energy": -197,
      "error": 3
    },
    {
      "product": "BPC(N)C(=O)OCC(=C)O",
      "reaction_energy": -76,
      "error": 3,
      "type": "[1,3] hydrogen shift"
    },
    {
      "product": "BP/C(N)=C(\\O)OCC(C)=O",
      "reaction_energy": -35,
      "error": 3,
      "type": "[1,3] hydrogen shift"
    }
  ]
}

{
  "reactant": "CCC(C)/C=C/C=N/C=O",
  "reactions_kj_mol": [
    {
      "product": "CC[C@H](C)[C@H]1C=CN1C=O",
      "reaction_energy": 50,
      "error": 3,
      "type": "ring closure (ring of 4)"
    },
    {
      "product": "C/C=C/C/C=N/C=O.C=C",
      "reaction_energy": 128,
      "error": 3,
      "type": "loss of ethylene"
    }
  ]
}

{
  "reactant": "C=C(N)CCN.OC#CCO",
  "reactions_kj_mol": [
    {
      "product": "CC(N)(CCN)C(=C=O)CO",
      "reaction_energy": -227,
      "error": 3,
      "type": "addition"
    },
    {
      "product": "NCCC(N)CC(O)=C=CO",
      "reaction_energy": -138,
      "error": 3,
      "type": "addition"
    },
    {
      "product": "C=C=C(O)CC(=N)CCN.O",
      "reaction_energy": -106,
      "error": 3
    }
  ]
}

{
  "reactant": "C/C=C(/C=N)CO",
  "reactions_kj_mol": [
    {
      "product": "CC1NC=C1CO",
      "reaction_energy": 74,
      "error": 2,
      "type": "ring closure (ring of 4)"
    },
    {
      "product": "C/C=C1\\COC1N",
      "reaction_energy": 38,
      "error": 2
    },
    {
      "product": "C=CC(=C)C=N.O",
      "reaction_energy": 43,
      "error": 2,
      "type": "loss of water"
    },
    {
      "product": "CC1OC/C1=C\\N",
      "reaction_energy": 55,
      "error": 2
    },
    {
      "product": "C=C/C(=C\\N)CO",
      "reaction_energy": 0,
      "error": 2,
      "type": "[1,5] hydrogen shift"
    },
    {
      "product": "CCC1(C=N)CO1",
      "reaction_energy": 40,
      "error": 2
    }
  ]
}

{
  "reactant": "C1=CCC=C1.CN(C)/C=C/C(F)(F)F",
  "reactions_kj_mol": [
    {
      "product": "CN(C)[C@H]1[C@H](C(F)(F)F)[C@@H]2C=C[C@H]1C2",
      "reaction_energy": -89,
      "error": 4,
      "type": "[4+2] cycloaddition"
    },
    {
      "product": "CN(C)C(CC(F)(F)F)C1C=CC=C1",
      "reaction_energy": -66,
      "error": 4,
      "type": "addition"
    },
    {
      "product": "C[NH+](C)[CH-]C(C1C=CC=C1)C(F)(F)F",
      "reaction_energy": 160,
      "error": 4,
      "type": "addition"
    }
  ]
}